Partners for FC1=CC1: lowest computed barriers found (electronic energies, gas phase; relative to the pair in contact; products in contact; from a machine-learned potential, ±1.8 kJ/mol)

| partner | products | barrier (kJ/mol) | reaction energy (kJ/mol) |
|---|---|---|---|
| cyanomethanide | N#CCC1(F)[CH-]C1 | 25 | -124 |
| acetaldehyde enolate | C=CO.FC1=[C-]C1 | 27 | 25 |
| methaniminium | [CH2+]/C=C(/F)CN | 40 | -165 |
| cyanide | C#N.FC1=[C-]C1 | 58 | 56 |
| bromide | [CH2-]/C(F)=C/Br | 109 | 16 |